[R]C1C=CCC1 with silane: computed barriers against R (gas phase, electronic energies; reactants and products apart; closed-shell steps only; lowest routes found; ±0.5 kcal/mol)

R = dimethylamino: CN(C)C1C=CCC1.[SiH4] → CN(C)C1([SiH3])C=CCC1.[H][H]

barrier, reaction energy (kcal/mol)
dimethylamino: 80, 9
dimethylphosphino: 77, 5
fluoro: 81, 9
chloro: 79, 7
methyl: 77, 6
H: 79, 6